Loss of propene, calculated (gas phase, no zero-point energy; products apart, ions in contact; closed-shell steps only; machine-learned potential, ±0.6 kcal/mol)

(reaction energy; kcal/mol)
CC(C)[NH3+]>>C=CC.[NH4+]  20
C=CCC(F)(CN)CBr>>C=CC.NC/C(F)=C/Br  30
C=CC(C)(C)BC>>C=CBC.C=CC  21
CCCOC(=N)PN>>C=CC.NPC(N)=O  4
CCCC(O)(CC)N=O>>C=CC.CC/C(O)=N\O  7
C=CCN(C)[C@@]1(N)O[C@@H]1O>>C=CC.C=N[C@@]1(N)O[C@@H]1O  12
CCCSC(C)OC>>C=CC.COC(C)S  22
C#CC(C)(CC)OC(C)C>>C#CC(C)(O)CC.C=CC  18
C=CCC(C)[NH3+]>>C=CC.C=C[NH3+]  27
C=C(/N=C\C)C(Br)CCC>>C/C=N\C(C)=C/Br.C=CC  26
CC(C)OC(F)=C=S>>C=CC.O=C(F)C=S  -12
CCCSC(=N)O>>C=CC.NC(O)=S  10